Calculated reaction energies (gas phase, no zero-point energy; reactants and products apart; closed-shell steps only; from a machine-learned potential)

From C=C1C(=S)O[C@H]2C[C@@H]12
→ C=C1C=C(C)OC1=S: ΔE -0.82 ± 0.02 eV
→ C=C1CC(=C)C(=S)O1: ΔE -0.47 ± 0.02 eV
→ C=C1C(=S)OC=C1C: ΔE -0.69 ± 0.02 eV
→ C=C1COC(=S)C1=C: ΔE -0.39 ± 0.02 eV
→ S=C1OC2C=C1CC2: ΔE +2.64 ± 0.09 eV  ([1,3] shift of a group)
→ C=C(C(O)=S)C1C=C1: ΔE +1.36 ± 0.02 eV
→ C=C1C=C(C)C(=S)O1: ΔE -1.00 ± 0.02 eV
From CC(C)(C)O
→ C=C(C)C.O: ΔE +0.66 ± 0.01 eV  (loss of water)
→ C.CC(C)=O: ΔE +0.34 ± 0.01 eV  (loss of methane)
→ CCC(C)=O.[H][H]: ΔE +1.03 ± 0.01 eV  (loss of hydrogen)
→ C.C=C(C)O: ΔE +0.82 ± 0.01 eV  (loss of methane)
→ CCC(C)O: ΔE +0.16 ± 0.01 eV
From CC#CSC1(C)CCP1
→ CC1=PCC1.CC=C=S: ΔE +0.49 ± 0.03 eV
→ C[C@H]1[C]S[C@@]2(C)CCP12: ΔE +0.17 ± 0.03 eV
→ CC1=CCP1.CC=C=S: ΔE +0.61 ± 0.03 eV
→ C=C1CCP1.CC=C=S: ΔE +0.75 ± 0.03 eV
→ C[C@H]1[C]S[C@@]2(C)C[C@@H]1P2: ΔE +0.61 ± 0.03 eV
→ CC#CS/C(C)=P\CC: ΔE 0.00 ± 0.03 eV
From O=C1N2CC12Br.OC1=NN1
→ N=C(O)N1O[C@]12N1C[C@]12Br: ΔE -0.52 ± 0.03 eV
From C[C@H]1N[C@H](C)[C@](C)(O)O1
→ CC(=O)[C@@H](C)N[C@H](C)O: ΔE +0.23 ± 0.03 eV
→ C/C=N/C(C)C(C)(O)O: ΔE +0.32 ± 0.03 eV
→ C=CNC(C)C(C)(O)O: ΔE +0.46 ± 0.03 eV
→ C=C1O[C@@H](C)N[C@@H]1C.O: ΔE +0.88 ± 0.03 eV  (loss of water)
→ C=C(O)[C@@H](C)N[C@H](C)O: ΔE +0.79 ± 0.03 eV
→ C=CO[C@@](C)(O)[C@@H](C)N: ΔE +0.79 ± 0.03 eV
→ C/C(O)=C(\C)NC(C)O: ΔE +0.62 ± 0.03 eV
From CCC(C)(CCN)CON
→ C=CC(C)(CC)CON.N: ΔE +0.59 ± 0.03 eV  (loss of ammonia)
→ C=N.CCC(C)(C)CON: ΔE +0.85 ± 0.03 eV
→ CC/C(C)=C/CN.CON: ΔE +1.02 ± 0.03 eV